Isomers by computed energy, eV (gas phase, electronic energies; best shapes found; machine-learned potential, ±0.03 eV)

| isomer | energy |
|---|---|
| C/C=N/[C@@H]1N[C@H](C)[C@H](C)CO1 | 0.00 |
| C=CN[C@@H]1N[C@H](C)[C@H](C)CO1 | 0.13 |
| C/C=N/C=N/[C@H](C)[C@H](C)CO | 0.28 |
| C=C/N=C\OC[C@@H](C)[C@@H](C)N | 0.72 |

| isomer | energy |
|---|---|
| CC1(N)CNCC(=O)[SiH2]1 | 0.00 |
| CNCC(=O)[SiH2]C(C)=N | 0.52 |
| C[C@@]1(N)CN2C[C@]2(O)[SiH2]1 | 0.92 |
| CC1([NH3+])[CH-]NCC(=O)[SiH2]1 | 2.65 |

| isomer | energy |
|---|---|
| CC[Si]1(O)CCCCC1 | 0.00 |
| CC[Si@@]1(O)CC[C@@H](C)C1 | 0.13 |
| C=C[Si](O)(CC)CCC | 0.82 |
| CCC[Si@@]1(CC)O[C@H]1C | 2.04 |
| CCC[Si@@]1(CC)O[C@@H]1C | 2.06 |

| isomer | energy |
|---|---|
| C=C(C)/C(=N\CC)OCC | 0.00 |
| C/C=N/C(OCC)=C(C)C | 0.12 |
| C/C=N\C(OCC)=C(C)C | 0.32 |
| C=N/C(OCC)=C(/C)CC | 0.38 |
| C/C=N/[C@@]1(OCC)C[C@@H]1C | 0.61 |
| C/C=N\[C@@]1(OCC)C[C@@H]1C | 0.82 |

| isomer | energy |
|---|---|
| OC1CCC=CN1 | 0.00 |
| OC1CC=CNC1 | 0.17 |
| C1C[C@@H]2NC[C@H]1O2 | 0.18 |
| OC1CCC=NC1 | 0.21 |
| OC1CC=CCN1 | 0.23 |
| NCC1CC=CO1 | 0.55 |
| C=NC1CCCO1 | 0.61 |

| isomer | energy |
|---|---|
| C[C@@H]1CC(Br)=C([C@@H](C)N)O1 | 0.00 |
| C=CC[C@@H](Br)C(=O)[C@@H](C)N | 0.12 |
| C[C@@H]1C[C@H](Br)[C@@]2(N[C@@H]2C)O1 | 0.39 |

| isomer | energy |
|---|---|
| CCC(CC)=C1C=CNC1 | 0.00 |
| C/C=C(\CC)C1=CCNC1 | 0.17 |
| CCC1(C2=CCNC2)CC1 | 0.60 |

| isomer | energy |
|---|---|
| CCC(O)/C(CN)=N/C | 0.00 |
| CC/C(O)=C(/CN)NC | 0.06 |
| CCC(O)/C(=C\N)NC | 0.07 |

| isomer | energy |
|---|---|
| C=C(C#CCl)/C=C/C | 0.00 |
| C/C=C1\CC1=C=CCl | 1.01 |
| CCC1=CC1=C=CCl | 1.32 |
| CCC1=C(C#CCl)C1 | 1.37 |

| isomer | energy |
|---|---|
| COC(C)(Cl)/C=C(\C)C#N | 0.00 |
| C[C@@]1(Cl)OC[C@@H]1[C@@H]1CC1=N | 1.55 |
| COC(C)(Cl)/C=C1\CC1=N | 2.07 |